Calculated barriers (electronic energies, gas phase; from a machine-learned potential, ±0.6 kcal/mol)

product, barrier (kcal/mol)

# CO[SiH](N)O/C=C(\N)O
CO[SiH](N)O/C=C(\[NH3+])[O-]	38
CO[SiH](N)OCC(N)=O	41
CO[SiH](N)OC=C=N.O	68
C=O.N[SiH2]O/C=C(\N)O	80